Calculated barriers (electronic energies, gas phase; relative to separate molecules; closed-shell steps only; machine-learned potential)

Reactions of N[C@@H]1COB([C@H](N)O)S1
- NC1CO[B-]([NH3+])(C=O)S1: barrier 43.9 ± 0.6 kcal/mol
- N.NC1COB(C=O)S1: barrier 46.0 ± 0.6 kcal/mol  (loss of ammonia)
- N=CB1OCC(N)S1.O: barrier 51.7 ± 0.7 kcal/mol  (loss of water)
- N=CCOB(S)C(N)O: barrier 58.0 ± 0.6 kcal/mol


Reactions of C[C@@H]1C(=N)[C@@H]1C.NCC(N)S
- CC[C@@H](C)C(=N)S[C@@H](N)CN: barrier 50.4 ± 0.8 kcal/mol


Reactions of CCN(C#CBr)OC
- C=O.CCN=C=CBr: barrier 25.3 ± 0.6 kcal/mol  (loss of formaldehyde)
- C=C.CON=C=CBr: barrier 45.9 ± 0.6 kcal/mol  (loss of ethylene)


Reactions of CN/C=C(/C)C(C)OC(C)C
- C/C=C(C)\C=N\C.CC(C)O: barrier 42.5 ± 0.8 kcal/mol
- C/C=C(/C)CNC.CC(C)=O: barrier 54.9 ± 0.8 kcal/mol  (loss of acetone)


Reactions of C[C@@H]1[C@H](O)OC=C(N)[C@@H]1P
- C[C@H](C=O)[C@@H](P)[C@H](N)C=O: barrier 44.5 ± 0.7 kcal/mol
- C[C@H](C=O)[C@@H](P)/C(N)=C\O: barrier 46.4 ± 0.8 kcal/mol
- CCC(P)/C(N)=C\OC=O: barrier 90.0 ± 0.7 kcal/mol


Reactions of C=CC1=CB1.CN1CNPC1
- CC(C1=CB1)P1CN(C)CN1: barrier 28.1 ± 0.8 kcal/mol  (addition)
- CC=C=[BH-]/C=[N+]1\CN(C)CP1: barrier 38.0 ± 0.8 kcal/mol
- B=CC(C=C)P1CN(C)CN1: barrier 39.0 ± 0.8 kcal/mol


Reactions of C=C1OC1CF.NC(=O)CCF
- C[C@@]1(OC(=N)CCF)O[C@H]1CF: barrier 36.4 ± 0.8 kcal/mol  (addition)
- C[C@@]1(OC(=N)CCF)O[C@@H]1CF: barrier 38.1 ± 0.9 kcal/mol  (addition)
- C[C@@]1(O/C(N)=C\CF)O[C@H]1CF: barrier 43.8 ± 0.9 kcal/mol  (addition)


Reactions of CO[C@@]12CCC[C@]1(O)CNC2
- COC12CCCC1=CNC2.O: barrier 79.9 ± 0.8 kcal/mol  (loss of water)
- CCCC1(OC)CNCC1=O: barrier 89.4 ± 0.8 kcal/mol
- CNCC1(OC)CCCC1=O: barrier 94.1 ± 0.8 kcal/mol
- C=NC[C@@]1(O)CCC[C@@H]1OC: barrier 115.4 ± 0.8 kcal/mol
- CO[C@]12CCC[C@H](NC1)[C@H]2O: barrier 124.2 ± 0.8 kcal/mol
- CO/C1=C/CCC(O)CNC1: barrier 130.1 ± 0.9 kcal/mol


Reactions of COC(CS)N(C)C
- C=S.COCN(C)C: barrier 82.7 ± 0.6 kcal/mol
- C/N=C/CS.COC: barrier 94.8 ± 0.6 kcal/mol


Reactions of C[SiH2]/C=N/CC(C)N
- C=NC[SiH2]C.CC=N: barrier 53.1 ± 0.6 kcal/mol
- C[SiH2]/C=[NH+]/[CH-]C(C)N: barrier 61.7 ± 0.6 kcal/mol
- C/C=C/N=C/[SiH2]C.N: barrier 61.8 ± 0.6 kcal/mol  (loss of ammonia)
- C=CC/N=C/[SiH2]C.N: barrier 70.4 ± 0.6 kcal/mol  (loss of ammonia)
- C[C@@H](N)CN1C[Si@H]1C: barrier 71.5 ± 2.1 kcal/mol
- C.C[SiH2]/C=N/CC=N: barrier 88.6 ± 2.1 kcal/mol  (loss of methane)
- C/N=C/[SiH2]C.CC=N: barrier 101.4 ± 0.6 kcal/mol


Reactions of CP/C(C)=C(/C)N(C)C
- [CH2-]/C(=C(\C)PC)[NH+](C)C: barrier 64.3 ± 0.6 kcal/mol  ([1,3] hydrogen shift)


Reactions of C=C/N=C(\F)Cl.FC(F)=C=C=S
- F/C(Cl)=N\C1CC(F)(F)C#CS1: barrier 22.7 ± 2.2 kcal/mol  ([4+2] cycloaddition)